Computed barriers and reaction energies (gas phase, electronic energies; products apart; closed-shell steps only; ±3 kJ/mol)

CO/C(C)=C(/C)[CH2:1][N:2](C)[O:3]C>>CO/C(C)=C(C)\[CH:1]=[N:2]\C.C[OH:3]
broken C1–H4, N2–O3; formed O3–H4
Ea = 243 kJ/mol   energy change -95 kJ/mol

CO/C(C)=C(/C)C[N:1]([CH3:2])[O:3]C>>CO/C(C)=C(/C)C[N:1]=[CH2:2].C[OH:3]
broken N1–O3, C2–H4; formed O3–H4
Ea = 245 kJ/mol   energy change -60 kJ/mol

CO/C(=C(/C)[CH2:2][N:3](C)OC)[CH3:1]>>COC(C(C)=[CH2:2])=[CH2:1].CO[NH:3]C
broken C1–H4, C2–N3; formed N3–H4
Ea = 317 kJ/mol   energy change +70 kJ/mol

CON(C)C/C(C)=[C:2](\[O:1]C)[CH3:3]>>CON(C)CC(C)=[C:2]=[CH2:3].C[OH:1]
broken O1–C2, C3–H4; formed O1–H4
Ea = 352 kJ/mol   energy change +126 kJ/mol